[R]C#N with 2-methoxybutadiene ([4+2] cycloaddition): calculated barriers for 7 substituents R (gas phase, electronic energies; relative to separate molecules; lowest routes found; from a machine-learned potential, ±0.7 kcal/mol)

R = chloromethyl: C=CC(=C)OC.N#CCCl → COC1=CCN=C(CCl)C1

R,barrier / kcal/mol,reaction energy / kcal/mol
methylthio,25.7,-29.8
oxiranyl,26.1,-28.5
chloromethyl,26.1,-28.6
amino,28.2,-34.0
H,29.1,-24.2
allyl,30.6,-22.8
trimethylsilyl,32.3,-9.4